Loss of water: 15 computed examples (electronic energies, gas phase; products apart; closed-shell steps only; ±0.02 eV)

(reaction energy, barrier; eV)
C#C[C@@H](N)[C@@H](O)CC | C#CC(N)/C=C/C.O | 0.71 | 3.30
C=CC(O)(S)CC | C=C/C(S)=C/C.O | 0.44 | 3.11
CCC(C)(C)N(C)O | C=NC(C)(C)CC.O | -0.98 | 2.54
C[C@@H](CO)[C@](C)(O)N(C)C | C=C(C)C(C)(O)N(C)C.O | 0.41 | 3.13
CCCC(=S)C(C)O | C=CC(=S)CCC.O | 0.59 | 3.09
CNC[C@@H](Cl)[C@@H](O)S | CNCC(Cl)C=S.O | 0.70 | 2.12
OC(O)=C(S)C1NP1 | O.O=C=C(S)C1NP1 | 0.95 | 2.47
C=CC(O)(S)CC | C=CC(=S)CC.O | 0.36 | 1.82
C[C@@]1(O)C[C@@H]1P | C=C1CC1P.O | 1.06 | 3.40
CC(CN)OCCC(=O)O | CC(CN)OCC=C=O.O | 1.69 | 3.44
C=C=C=C(O)CSC | C#CC#CCSC.O | 0.85 | 3.04
CC[C@@H](N)[C@@](O)(F)CO | CCC(N)/C(F)=C/O.O | 1.07 | 3.66
CC1=C(C)C(C)(O)C1=S | C=C1C(=S)C(C)=C1C.O | 0.69 | 3.46
C=C/N=C(/OC)C(C)(O)CC | C=C/N=C(/OC)C(=C)CC.O | 0.53 | 2.97
C/C=C(\F)CCO | C=C/C(F)=C/C.O | 0.43 | 2.93